Lowest calculated barriers found (gas phase, no zero-point energy; products apart, ions in contact; closed-shell steps only; machine-learned potential)

Reactant: CCC(C#C[SiH2]C)CC#N
Product: C=C=NC(=C=CCC)[SiH2]C
Barrier: 58.7 ± 0.7 kcal/mol
Reaction energy: 39.0 ± 0.7 kcal/mol

Reactant: CCC(C#C[SiH2]C)CC#N
Product: C=C.C[SiH2]C=C=CCC#N
Barrier: 63.6 ± 0.7 kcal/mol
Reaction energy: 33.9 ± 0.7 kcal/mol

Reactant: CCC(C#C[SiH2]C)CC#N
Product: CC[C@@H](C#C[SiH2]C)[C@@H]1C=N1
Barrier: 89.8 ± 2.1 kcal/mol
Reaction energy: 44.4 ± 0.7 kcal/mol

Reactant: CCC(C#C[SiH2]C)CC#N
Product: CC[C@@H]1/C(=C\[SiH2]C)[C@H]1C#N
Barrier: 93.1 ± 0.7 kcal/mol
Reaction energy: 13.1 ± 0.7 kcal/mol

Reactant: CCC(C#C[SiH2]C)CC#N
Product: CCC(CC#N)C1=C(C)[SiH2]1
Barrier: 103.8 ± 2.1 kcal/mol
Reaction energy: 15.0 ± 0.7 kcal/mol

Reactant: CCC(C#C[SiH2]C)CC#N
Product: CCC(/C=C1/C[SiH2]1)CC#N
Barrier: 104.7 ± 0.7 kcal/mol
Reaction energy: 22.8 ± 0.7 kcal/mol

Reactant: CCC(C#C[SiH2]C)CC#N
Product: CCC1C=C=NC([SiH2]C)=C1
Barrier: 113.2 ± 2.1 kcal/mol
Reaction energy: 37.4 ± 0.7 kcal/mol


Reactant: CSN[C@@]1(Cl)NO[C@@H]1O
Product: CSNC1=NOC1O.Cl
Barrier: 26.8 ± 0.6 kcal/mol
Reaction energy: 10.0 ± 0.7 kcal/mol

Reactant: CSN[C@@]1(Cl)NO[C@@H]1O
Product: CSNC(Cl)(C=O)NO
Barrier: 47.8 ± 0.6 kcal/mol
Reaction energy: -7.9 ± 0.6 kcal/mol

Reactant: CSN[C@@]1(Cl)NO[C@@H]1O
Product: C[S-].N=C(Cl)NOC=[OH+]
Barrier: 67.1 ± 2.1 kcal/mol
Reaction energy: 59.8 ± 2.1 kcal/mol


Reactant: C/N=C(\NCBr)ON(C)C
Product: C=NC.CNC(=O)NCBr
Barrier: 29.4 ± 0.7 kcal/mol
Reaction energy: -40.4 ± 0.7 kcal/mol


Reactant: CC1(CN=S)CCNS1
Product: C=NS.CC1=CCNS1
Barrier: 30.6 ± 2.1 kcal/mol
Reaction energy: 8.7 ± 2.1 kcal/mol

Reactant: CC1(CN=S)CCNS1
Product: C=C1CCNS1.C=NS
Barrier: 34.7 ± 2.1 kcal/mol
Reaction energy: 10.1 ± 2.1 kcal/mol

Reactant: CC1(CN=S)CCNS1
Product: CC1(/C=N/S)CCNS1
Barrier: 52.1 ± 2.1 kcal/mol
Reaction energy: -20.0 ± 2.1 kcal/mol

Reactant: CC1(CN=S)CCNS1
Product: CC1(/C=N\S)CCNS1
Barrier: 53.1 ± 2.1 kcal/mol
Reaction energy: -15.0 ± 2.1 kcal/mol


Reactant: O=N[C@@]12CCC[C@@H]1CO2
Product: O/N=C1\CCC=CCO1
Barrier: 50.1 ± 0.6 kcal/mol
Reaction energy: -13.7 ± 0.6 kcal/mol

Reactant: O=N[C@@]12CCC[C@@H]1CO2
Product: [O-][N+]1=C2CCCC2CO1
Barrier: 50.8 ± 2.1 kcal/mol
Reaction energy: 7.2 ± 0.6 kcal/mol

Reactant: O=N[C@@]12CCC[C@@H]1CO2
Product: O=[N+]=C1CCCC1C[O-]
Barrier: 51.9 ± 2.1 kcal/mol
Reaction energy: 38.2 ± 2.1 kcal/mol

Reactant: O=N[C@@]12CCC[C@@H]1CO2
Product: C=CCC1CO/C1=N/O
Barrier: 56.6 ± 0.7 kcal/mol
Reaction energy: 2.4 ± 0.6 kcal/mol

Reactant: O=N[C@@]12CCC[C@@H]1CO2
Product: C=CCCCC(=O)N=O
Barrier: 59.3 ± 0.7 kcal/mol
Reaction energy: 3.4 ± 2.1 kcal/mol

Reactant: O=N[C@@]12CCC[C@@H]1CO2
Product: O=NC1=CCCC1CO
Barrier: 69.3 ± 0.6 kcal/mol
Reaction energy: -7.0 ± 0.6 kcal/mol

Reactant: O=N[C@@]12CCC[C@@H]1CO2
Product: ON1[C@@]23CCC[C@]12OC3
Barrier: 103.8 ± 0.6 kcal/mol
Reaction energy: 30.6 ± 0.6 kcal/mol


Reactant: C#CC(Cl)CCO
Product: C=C1OCCC1Cl
Barrier: 58.3 ± 0.5 kcal/mol
Reaction energy: -28.8 ± 0.5 kcal/mol

Reactant: C#CC(Cl)CCO
Product: OCCC=C=CCl
Barrier: 61.4 ± 0.5 kcal/mol
Reaction energy: -0.3 ± 0.5 kcal/mol

Reactant: C#CC(Cl)CCO
Product: C#CC(Cl)C=C.O
Barrier: 70.7 ± 0.5 kcal/mol
Reaction energy: 14.6 ± 0.5 kcal/mol

Reactant: C#CC(Cl)CCO
Product: ClC1C=COCC1
Barrier: 78.7 ± 0.5 kcal/mol
Reaction energy: -32.3 ± 0.5 kcal/mol

Reactant: C#CC(Cl)CCO
Product: C#CC(C)Cl.C=O
Barrier: 97.1 ± 0.5 kcal/mol
Reaction energy: 19.1 ± 0.5 kcal/mol


Reactant: C[C@@H]1N(N)C[C@]1(O)F
Product: CC1C(=O)CN1N.F
Barrier: 45.5 ± 0.6 kcal/mol
Reaction energy: 9.1 ± 0.6 kcal/mol

Reactant: C[C@@H]1N(N)C[C@]1(O)F
Product: CC1C(O)=CN1N.F
Barrier: 60.3 ± 0.6 kcal/mol
Reaction energy: 25.4 ± 0.6 kcal/mol

Reactant: C[C@@H]1N(N)C[C@]1(O)F
Product: C[C@@H]1N=C[C@]1(O)F.N
Barrier: 66.0 ± 0.6 kcal/mol
Reaction energy: -4.7 ± 0.6 kcal/mol

Reactant: C[C@@H]1N(N)C[C@]1(O)F
Product: CCN(N)CC(=O)F
Barrier: 76.6 ± 0.6 kcal/mol
Reaction energy: -16.8 ± 0.6 kcal/mol

Reactant: C[C@@H]1N(N)C[C@]1(O)F
Product: CC(C(=O)F)N(C)N
Barrier: 77.2 ± 0.6 kcal/mol
Reaction energy: -17.3 ± 0.6 kcal/mol


Reactant: COCC=C=[NH2+]
Product: C=CC=[NH2+].C=O
Barrier: 20.0 ± 0.4 kcal/mol
Reaction energy: -19.4 ± 0.4 kcal/mol

Reactant: COCC=C=[NH2+]
Product: C[OH+]CC=C=N
Barrier: 30.2 ± 0.4 kcal/mol
Reaction energy: 9.1 ± 0.4 kcal/mol

Reactant: COCC=C=[NH2+]
Product: CO/C=C/C=[NH2+]
Barrier: 37.9 ± 0.4 kcal/mol
Reaction energy: -39.6 ± 0.4 kcal/mol

Reactant: COCC=C=[NH2+]
Product: COCCC#[NH+]
Barrier: 83.4 ± 0.4 kcal/mol
Reaction energy: -11.2 ± 0.4 kcal/mol